Isomers by computed energy, kcal/mol (gas phase, electronic energies; best shapes found; from a machine-learned potential)

CC1=NCC(O)(F)C1  0.0
CC(C)=NCC(=O)F  2.6 ± 0.6
C=C(C)NCC(=O)F  4.9 ± 0.6
C/N=C(/C)CC(=O)F  5.0 ± 0.6
C=C1CC(O)(F)CN1  8.7 ± 0.6

C[C@H](F)[C@](C)(N)C(N)=O  0.0
C[C@H](F)[C@](C)(N)C(=N)O  16.8 ± 0.6
C[C@H](F)[C@]1(C)N[C@@]1([NH3+])[O-]  59.8 ± 0.6

CC1(C)BNC=C1  0.0
CC1(C)BN=CC1  18.8 ± 0.5
C[C@@]12BN[C@@H](C1)C2  20.4 ± 0.5
[C-]#[N+]BC(C)(C)C  23.4 ± 0.5
B=NCC=C(C)C  23.5 ± 0.5
BN=CC=C(C)C  24.7 ± 0.5

CO[Si](C)(N=S)OC  0.0
CON1S[Si]1(C)OC  40.9 ± 2.1
C=[Si](OC)SNOC  82.0 ± 2.1

CC(C)C(C)(N)SCS  0.0
CC(C)CC(C)(S)SN  3.0 ± 0.6
CC(C)C(C)(CS)SN  3.8 ± 0.6
CC(C)C(CS)CSN  5.2 ± 0.6
CCC(S)(SN)C(C)C  6.2 ± 0.6

C=C(CF)C(CC)CC  0.0
CC[C@H]1[C@H](C)[C@@]1(C)CF  2.4 ± 0.6
CCC(CC)[C@H]1C[C@H]1F  7.8 ± 0.6